Addition, calculated (gas phase, no zero-point energy; relative to separate molecules; closed-shell steps only; from a machine-learned potential, ±0.8 kcal/mol)

(reaction energy; kcal/mol)
B/C=C(/N)[SiH3].N#CCl>>B/C=C(/N)[SiH2]/N=C/Cl  -37.6
C=C=C/C=C\N.SC1NC[SiH2]1>>C=C(/C=C\CN)[Si@@H]1CN[C@H]1S  -34.4
CSSNC=S.OCC(O)CO>>CSS[NH2+]C([S-])OC(CO)CO  19.7
CSOC(C)=O.[SiH3]C1(Cl)CO1>>CSO[C@@H](C)O[SiH2][C@]1(Cl)CO1  -30.9
C=C(C)CCF.FC(F)C1=CN1>>C=C(C)C[C@@H](F)[C@@H]1[NH2+][C-]1C(F)F  -28.8
CC(=S)C=O.NO[C@@H]1N[C@H]1F>>C/C(=C/O)SN1[C@@H](F)[C@@H]1ON  -3.1
C=NC[SiH2]N.Cc1n[nH]cc1Cl>>C=NC[SiH2]NC1NNC(C)=C1Cl  17.5
CC1C=CN1C.OSc1cc(=S)oo1>>C[C@@H]1C[C@@H](OSc2cc(=S)oo2)N1C  -29.0
C=CC(F)ON.C=CC(N)C=O>>C=C[C@@H](N)[C@@H](O)C/C=C(/F)ON  -13.4
C=C=C/C=C\N.SC1NC[SiH2]1>>C=C/C=C\[C@@H](N)N1C[SiH2][C@H]1S  -29.8
C[C@@H]1O[C@H]1N=N.SPCCCBr>>C[C@@H]1O[C@H]1NNSPCCCBr  -9.4
C=C1C[Si]1(F)P.FCCC1=CN1>>FCCC1=N[C@@H]1C[C@@H]1C[Si@]1(F)P  -67.0
CPC(C)=C=N.N#CC1(Br)C=C1>>CP[C@@](C)(C#N)[C@H]1C[C@]1(Br)C#N  -66.8
C=C(C)C(C)=N.NC(N)=C(O)S>>C=C(C)C(C)NC(N)(N)C(=O)S  -22.2
C=NC[SiH2]N.Cc1n[nH]cc1Cl>>CC1=NNCC1(Cl)C/N=C/[SiH2]N  -1.9